[1,3] hydrogen shift, calculated barrier and reaction energy (gas phase, electronic energies; closed-shell steps only)

(barrier, reaction energy; eV)
CC[Se](C)=O → C[CH-][Se+](C)O: 1.91 ± 0.02, +0.87 ± 0.02
CC1=C(NN)C(S)N=C1 → CC1=C(NN)C([S-])[NH+]=C1: 1.07 ± 0.03, +0.12 ± 0.03
CC1NC(=O)C(F)=NS1 → CC1N=C(O)C(F)=NS1: 1.96 ± 0.03, +0.34 ± 0.03
C[Se](=O)CCC(F)(F)F → C[Se+](O)[CH-]CC(F)(F)F: 1.76 ± 0.03, +0.79 ± 0.03
N#C/C(CS)=C(\N)C=O → N#CC(C[S-])C(=[NH2+])C=O: 2.42 ± 0.09, +1.81 ± 0.09
C[Se](=O)CCCCl → [CH2-][Se+](O)CCCCl: 1.86 ± 0.02, +0.88 ± 0.02